[1,4] hydrogen shift, calculated reaction energy and barrier (gas phase, no zero-point energy; closed-shell steps only; machine-learned potential)

(reaction energy, barrier; kcal/mol)
- CS(=O)(=O)CCC(=O)[O-] → CS(=O)([O-])=CCC(=O)O: +21.6 ± 0.6, 22.1 ± 0.6
- N=C1OCC1O → [NH2+]=C1OCC1[O-]: +35.4 ± 0.5, 42.7 ± 0.4
- C=C1C=CNC=C1N → Cc1cc[nH+][cH-]c1=N: +5.9 ± 0.6, 38.8 ± 0.6
- COCCC(F)C(=O)[O-] → COC[CH-]C(F)C(=O)O: +36.8 ± 0.6, 37.2 ± 0.6
- C=C=C(NC)C(C)C → C=C[C-]([NH+]=C)C(C)C: +10.0 ± 0.6, 37.1 ± 0.6
- CC(=O)CC#CSO → C=C([O-])CC=C=[S+]O: +49.6 ± 2.1, 62.5 ± 2.1
- O=C([O-])C(S)COC(F)(F)F → O=C(O)C([S-])COC(F)(F)F: -2.8 ± 0.8, 2.3 ± 0.8
- CC(CS(C)(=O)=O)C(=O)[O-] → CC(C=S(C)(=O)[O-])C(=O)O: +21.9 ± 0.7, 23.6 ± 0.7
- O=C([O-])CCB(O)O → O=C(O)CC=[B-](O)O: +34.9 ± 0.6, 35.4 ± 0.6
- NOC(=O)N=C=CS → NOC(=O)[NH+]=C=C[S-]: +19.9 ± 0.6, 43.5 ± 0.8